Computed reactions and their energies (gas phase, electronic energies; reactants and products apart; closed-shell steps only; machine-learned potential, ±0.03 eV)

BO.CP(C)C1CN1

| product | reaction energy (eV) | kind |
|---|---|---|
| BOP(C)C1CN1.C | -0.38 |  |

* * *

C=CN=C(O)O.FC12O[PH]1=C2Br

| product | reaction energy (eV) | kind |
|---|---|---|
| C=CN(C(=O)O)[C@@]1(F)OP[C@@H]1Br | -1.92 |  |

* * *

C=C1PC1CC.CSC(C)CS

| product | reaction energy (eV) | kind |
|---|---|---|
| CC[C@@H]1P[C@@]1(C)[C@H](S)[C@@H](C)SC | -1.32 | addition |

* * *

C=NNC(C)(N)NCC

| product | reaction energy (eV) | kind |
|---|---|---|
| CC/N=C(\C)N.CN=N | 0.57 |  |
| CCNC(C)=N.CN=N | 0.47 |  |
| C=N[N-]C(C)([NH3+])NCC | 1.78 | [1,3] hydrogen shift |
| CCNC1(C)NCNN1 | -0.11 |  |

* * *

CC(C)=CC(C)SCON

| product | reaction energy (eV) | kind |
|---|---|---|
| C/C=C/C(C)C.NOC=S | 0.52 |  |
| CC1CC(C)(C)NOCS1 | -0.65 |  |
| CC(C)[C@@H]1[C@@H](C)S[C@@H]1ON | -0.28 |  |

* * *

CBC.CCC1CN1

| product | reaction energy (eV) | kind |
|---|---|---|
| CCC1(B(C)C)CN1.[H][H] | -0.03 |  |
| CB(C)C.CCC=N | -1.21 |  |